Isomers by computed energy, kcal/mol (gas phase, no zero-point energy; best shapes found; from a machine-learned potential)

CN(C)CN1N=CCC1=O  0
CN(C)CC(=O)CC=[N+]=[N-]  33 ± 1
CN(C)CC(=O)/C=C/N=N  37 ± 1
C=C([O-])CC=[N+]=NN(C)C  82 ± 1

CC(=N)[C@H](C)[C@H]1C=CCN1  0
C/C=C(/C)NC1C=CNC1  5 ± 1
C/C=C(/C)[N-]C1CC=[NH+]C1  53 ± 2

CC(=O)C1=CSN[C@H](C)[C@H]1C  0
CC(=N)[C@@H](C)[C@@H](C=S)C(C)=O  10 ± 1
C/C=N/S/C=C(\CC)C(C)=O  14 ± 1

CC(=O)CS(C)=O  0
C/C(O)=C/S(C)=O  3 ± 1
C=C(O)CS(C)=O  9 ± 1
C/C([O-])=C/[S+](C)O  13 ± 1
[CH2-][S+](C)OC(C)=O  16 ± 1
C/C([O-])=C\[S+](C)O  20 ± 1
[CH2-][S+](O)CC(C)=O  30 ± 1
[CH2-][S+]1CC(C)(O)O1  30 ± 1